Calculated reactions and barriers (electronic energies, gas phase; reactants and products apart; ±0.7 kcal/mol)

reactant: FC1=CO[C:3](=[O:2])O1.S=C1O[NH:1]S1
product: FC1=CO[C:3]([N:1]2OC(=S)S2)([OH:2])O1
bonds: broken N1–H4; formed N1–C3, H4–O2
barrier: 39.7 kcal/mol
reaction energy: 1.0 kcal/mol

reactant: O=C1O[CH:3]=[C:4](F)O1.S=[C:1]1ON[S:2]1
product: O=C1O[C@@H:3]2[C:1](=S)ON[S:2][C@:4]2(F)O1
bonds: broken C1–S2; formed C1–C3, S2–C4
barrier: 44.2 kcal/mol
reaction energy: -38.4 kcal/mol


reactant: C=C/N=[C:2](\Br)[Cl:3].CC(O)(CN)[SH:1]
product: C=C/N=[C:2](\Br)[S:1]C(C)(O)CN.[ClH:3]
bonds: broken S1–H4, C2–Cl3; formed S1–C2, H4–Cl3
barrier: 36.9 kcal/mol
reaction energy: -11.3 kcal/mol

reactant: CC(S)(CN)[OH:1].Cl/C(Br)=N/[CH:3]=[CH2:2]
product: CC(S)(CN)[O:1][CH2:2][CH2:3]/N=C(/Cl)Br
bonds: broken O1–H4; formed O1–C2, H4–C3
barrier: 59.9 kcal/mol
reaction energy: -11.0 kcal/mol


reactant: NC(CCC(=[CH2:3])[OH:4])[N:2]=[CH2:1]
product: NC1CCC(=[O:4])[CH2:3][CH2:1][NH:2]1
bonds: broken O4–H5; formed C1–C3, N2–H5
barrier: 24.6 kcal/mol
reaction energy: -20.7 kcal/mol

reactant: C=C(CCC(N)[N:2]=[CH2:1])[OH:3]
product: C=C1CCC(N)[NH:2][CH2:1][O:3]1
bonds: broken O3–H4; formed C1–O3, N2–H4
barrier: 40.4 kcal/mol
reaction energy: -4.5 kcal/mol

reactant: C=C(O)CC[CH:2]([N:1]=C)[NH2:3]
product: C=C(O)CC[CH:2]=[NH:3].C=[NH:1]
bonds: broken N1–C2, N3–H4; formed N1–H4
barrier: 59.2 kcal/mol
reaction energy: 16.5 kcal/mol

reactant: C=NC(CC[C:2](O)=[CH2:3])[NH2:1]
product: C=N[C@H]1CC[C@@:2](O)([CH3:3])[NH:1]1
bonds: broken N1–H4; formed N1–C2, C3–H4
barrier: 66.5 kcal/mol
reaction energy: -14.8 kcal/mol

reactant: C=NC(N)C[CH2:1][C:2](=C)[OH:3]
product: C=NC(N)C[CH:1]=[C:2]=C.[OH2:3]
bonds: broken C1–H4, C2–O3; formed O3–H4
barrier: 85.9 kcal/mol
reaction energy: 30.1 kcal/mol

reactant: C=NC(N)C[CH2:1][C:2](=C)[OH:3]
product: C=NC(N)C[CH3:1].C=[C:2]=[O:3]
bonds: broken C1–C2, O3–H4; formed C1–H4
barrier: 94.8 kcal/mol
reaction energy: 19.2 kcal/mol


reactant: C[CH:1](C=[NH:2])[P:3](C)[CH:4](Cl)Cl
product: C/[CH:1]=C/[NH2:2].C[P:3]=[C:4](Cl)Cl
bonds: broken C1–P3, C4–H5; formed N2–H5
barrier: 50.1 kcal/mol
reaction energy: 28.9 kcal/mol

reactant: CP(C(Cl)Cl)[CH:1](C)C=[NH:2]
product: CP(C(Cl)Cl)/[C:1](C)=C\[NH2:2]
bonds: broken C1–H3; formed N2–H3
barrier: 64.8 kcal/mol
reaction energy: -2.1 kcal/mol

reactant: CP(C(Cl)Cl)[CH:1](C)[CH:2]=[NH:3]
product: CP(C(Cl)Cl)[CH2:1]C.[CH:2]#[N:3]
bonds: broken C1–C2, N3–H4; formed C1–H4
barrier: 99.2 kcal/mol
reaction energy: 8.6 kcal/mol